[1,3] hydrogen shift, calculated barrier and reaction energy (gas phase, electronic energies; closed-shell steps only; ±3 kJ/mol)

(barrier, reaction energy; kJ/mol)
CC(O)(CCBr)N(N)S>>CC(O)(CCBr)N([NH3+])[S-]  116  +72
CCCC(F)OC(=N)O>>CCCC(F)OC(N)=O  148  -81
CC(S)N=C=C=CO>>CC(S)N=C=CC=O  164  -87
OC(S)=C=C[SiH2]CS>>OC(=S)/C=C/[SiH2]CS  168  -123
CCC(C)/N=C(/N)CC=O>>CCC(C)NC(=N)CC=O  185  -7
CCC(=C=S)N/N=C/N>>CCC(=C=S)NNC=N  202  +5
CNC(=C(N)N)C(C)(C)F>>CN/C(=C(/[NH-])[NH3+])C(C)(C)F  232  +160
CC1=CNC(=O)C1(C)N>>CC1=CN=C(O)C1(C)N  237  +56
CC(=S)C(N)=C=C(C)C>>C=C(S)C(N)=C=C(C)C  256  +35
COC/C(CF)=N/SCC#N>>CO/C=C(\CF)NSCC#N  265  +17
C=C/C(C)=C\C(N)N>>C=C/C(C)=[C-]\C(N)[NH3+]  294  +268
CC(=O)C(O)/C(N)=C/F>>C/C(O)=C(O)/C(N)=C/F  306  +51
CC/C(N)=C(\F)C#N>>C/C=C(\[NH3+])[C-](F)C#N  331  +230